Hydrogen shift, calculated (electronic energies, gas phase; closed-shell steps only)

(reaction energy, barrier; kJ/mol)
FC1C[SiH2]CO1>>FC1C[SiH-]C[OH+]1  291 ± 2  327 ± 2
CO[C@H]1C[C@H](O)C=NN1>>CO[C@H]1[CH-][C@H](O)C=N[NH2+]1  271 ± 3  303 ± 3
OC1CNCCC1=S>>OC1C[NH2+]CC=C1[S-]  122 ± 2  221 ± 2
C[C@H]1C(C)(C)N[C@]12C[C@@H]2N>>C[C@H]1C(C)(C)[NH2+][C@]12C[C-]2N  252 ± 3  299 ± 3
C=NO[C@H]1CCN[C@@H]1C>>C=NO[C@H]1[CH-]C[NH2+][C@@H]1C  259 ± 3  297 ± 3
CCC1=C(C)CCO1>>CCC1=C(C)[CH-]C[OH+]1  317 ± 2  354 ± 1